Easiest reactions found, calculated (electronic energies, gas phase; products apart; closed-shell steps only)

CCCOCC(C)COCO

| product | barrier (kcal/mol) | reaction energy (kcal/mol) |
|---|---|---|
| C=O.CCCOCC(C)C=O.[H][H] | 71.6 ± 0.4 | +41.2 ± 0.4 |
| C=CC.CC(CO)COCO | 76.8 ± 0.4 | +15.5 ± 0.4 |
| C=CCOCCC.COCO | 92.7 ± 2.0 | +27.9 ± 0.4 |
| CC(C=O)COCO.CCC | 94.6 ± 2.0 | +3.7 ± 0.4 |

SC1CCNS1

| product | barrier (kcal/mol) | reaction energy (kcal/mol) |
|---|---|---|
| S=CCCNS | 36.8 ± 0.4 | +17.4 ± 0.4 |
| C1=CSNC1.S | 57.3 ± 0.4 | +19.9 ± 0.4 |
| NCCC(=S)S | 65.2 ± 0.4 | -2.9 ± 0.4 |
| C=NSC(C)S | 103.0 ± 0.4 | +11.1 ± 0.4 |